Computed reactions and their energies (gas phase, no zero-point energy; relative to the pair in contact; products in contact; closed-shell steps only; from a machine-learned potential)

FCC(F)F.[Cl-]

| product | reaction energy (kcal/mol) | kind |
|---|---|---|
| FC(F)CCl.[F-] | 36.6 ± 0.4 | substitution at carbon |
| FCC(F)Cl.[F-] | 30.2 ± 0.4 | substitution at carbon |
| F.F/C=C\F.[Cl-] | 5.1 ± 0.4 | loss of hydrogen fluoride |

NCCF.[Cl-]

| product | reaction energy (kcal/mol) | kind |
|---|---|---|
| NCCCl.[F-] | 27.9 ± 0.4 | substitution at carbon |
| C=CN.F.[Cl-] | -14.2 ± 0.4 | loss of hydrogen fluoride |

CS(=O)CF.[Cl-]

| product | reaction energy (kcal/mol) | kind |
|---|---|---|
| CS(=O)CCl.[F-] | 17.9 ± 0.4 | substitution at carbon |
| CCl.[O-]SCF | 27.2 ± 0.4 | substitution at carbon |
| CS[O-].FCCl | 31.5 ± 0.4 | substitution at carbon |

O=CCF.[Cl-]

| product | reaction energy (kcal/mol) | kind |
|---|---|---|
| [O-]C(F)CCl | 18.1 ± 0.4 |  |
| C=C=O.F.[Cl-] | -6.2 ± 0.4 | loss of hydrogen fluoride |
| OC(Cl)[CH-]F | 60.5 ± 0.3 | addition |
| CF.[C-]#[O+].[Cl-] | 5.4 ± 0.4 | loss of carbon monoxide |

FCCc1ccccc1.[Cl-]

| product | reaction energy (kcal/mol) | kind |
|---|---|---|
| ClCCc1ccccc1.[F-] | 21.3 ± 0.7 | substitution at carbon |

FCC1CCC1.[Cl-]

| product | reaction energy (kcal/mol) | kind |
|---|---|---|
| ClCC1CCC1.[F-] | 28.3 ± 0.5 | substitution at carbon |
| C=CCCCCl.[F-] | 22.1 ± 0.5 |  |
| [CH2-]CC(CF)CCl | 64.7 ± 0.5 |  |

FCc1cccs1.[Cl-]

| product | reaction energy (kcal/mol) | kind |
|---|---|---|
| ClCc1cccs1.[F-] | 22.9 ± 0.6 | substitution at carbon |
| FC/C([S-])=C/C=C/Cl | 26.7 ± 0.6 |  |
| Cl.FC=C=C/C=C\[S-] | 54.8 ± 0.6 |  |

FCF.[Cl-]

| product | reaction energy (kcal/mol) | kind |
|---|---|---|
| FCCl.[F-] | 33.3 ± 0.3 | substitution at carbon |